Easiest reactions found, calculated (electronic energies, gas phase; products apart; machine-learned potential)

{"reactant": "C=COC(/C=C/c1ccc(Cl)cc1)OC", "reactions_kj_mol": [{"product": "CO/C=C\\C(CC=O)c1ccc(Cl)cc1", "barrier": 118, "reaction_energy": -42, "error": 4, "type": "[3,3] sigmatropic shift"}]}

---

{"reactant": "C=COC(/C=C/F)CC#N", "reactions_kj_mol": [{"product": "N#CC/C=C/C(F)CC=O", "barrier": 127, "reaction_energy": -79, "error": 3, "type": "[3,3] sigmatropic shift"}, {"product": "N#CC/C=C\\C(F)CC=O", "barrier": 157, "reaction_energy": -63, "error": 3, "type": "[3,3] sigmatropic shift"}]}

---

{"reactant": "C=COC(/C=C/P(C)C)OC", "reactions_kj_mol": [{"product": "CO/C=C/C(CC=O)P(C)C", "barrier": 118, "reaction_energy": -51, "error": 3, "type": "[3,3] sigmatropic shift"}, {"product": "C=CO/C=C\\CP(C)C.C=O", "barrier": 208, "reaction_energy": 54, "error": 3, "type": "loss of formaldehyde"}, {"product": "CCC=O.CP(C)/C=C/C=O", "barrier": 333, "reaction_energy": -57, "error": 3}, {"product": "C=C.COC(=O)/C=C/P(C)C", "barrier": 397, "reaction_energy": -52, "error": 3, "type": "loss of ethylene"}, {"product": "C.C=COC(=O)/C=C/P(C)C", "barrier": 414, "reaction_energy": -74, "error": 3, "type": "loss of methane"}]}

---

{"reactant": "C=COC(C=C)CC", "reactions_kj_mol": [{"product": "CC/C=C/CCC=O", "barrier": 125, "reaction_energy": -70, "error": 1, "type": "[3,3] sigmatropic shift"}, {"product": "C=C/C=C/C.CC=O", "barrier": 188, "reaction_energy": 9, "error": 1, "type": "loss of acetaldehyde"}, {"product": "C/C=C/CC.C=C=O", "barrier": 203, "reaction_energy": 18, "error": 1, "type": "loss of ketene"}, {"product": "C=C[C-](CC)/[O+]=C\\C", "barrier": 232, "reaction_energy": 166, "error": 2, "type": "[1,4] hydrogen shift"}, {"product": "C=C=CCC.CC=O", "barrier": 241, "reaction_energy": 73, "error": 1, "type": "loss of acetaldehyde"}, {"product": "C=C.C=CO/C=C/C", "barrier": 257, "reaction_energy": 108, "error": 1, "type": "loss of ethylene"}, {"product": "C=C.C=CO/C=C\\C", "barrier": 259, "reaction_energy": 105, "error": 1, "type": "loss of ethylene"}, {"product": "CCC1=CCCCO1", "barrier": 281, "reaction_energy": -104, "error": 1}, {"product": "C=C/C=C/C.C=CO", "barrier": 282, "reaction_energy": 48, "error": 1}, {"product": "C#C.C=CC(O)CC", "barrier": 347, "reaction_energy": 138, "error": 1, "type": "loss of acetylene"}]}

---

{"reactant": "C=COC(N)C=C", "reactions_kj_mol": [{"product": "N/C=C/CCC=O", "barrier": 102, "reaction_energy": -71, "error": 2, "type": "[3,3] sigmatropic shift"}, {"product": "C=CC=N.CC=O", "barrier": 140, "reaction_energy": 9, "error": 2, "type": "loss of acetaldehyde"}, {"product": "C/C=C/N.C=C=O", "barrier": 172, "reaction_energy": 19, "error": 2, "type": "loss of ketene"}, {"product": "C=CC=N.C=CO", "barrier": 182, "reaction_energy": 48, "error": 2}, {"product": "C=C=CN.CC=O", "barrier": 206, "reaction_energy": 86, "error": 2, "type": "loss of acetaldehyde"}, {"product": "NC1=CCCCO1", "barrier": 271, "reaction_energy": -107, "error": 2}]}

---

{"reactant": "C=COC(/C=C\\SC)B(O)O", "reactions_kj_mol": [{"product": "CSC(/C=C\\B(O)O)CC=O", "barrier": 112, "reaction_energy": -86, "error": 3, "type": "[3,3] sigmatropic shift"}, {"product": "CSC(/C=C/B(O)O)CC=O", "barrier": 136, "reaction_energy": -72, "error": 3, "type": "[3,3] sigmatropic shift"}]}

---

{"reactant": "C=COC(/C=C/B(O)O)c1ccncc1", "reactions_kj_mol": [{"product": "O=CCC(/C=C/c1ccncc1)B(O)O", "barrier": 117, "reaction_energy": -72, "error": 4, "type": "[3,3] sigmatropic shift"}, {"product": "C=C/[O+]=C(/CC=[B-](O)O)c1ccncc1", "barrier": 314, "reaction_energy": 239, "error": 10, "type": "[1,2] hydrogen shift"}]}

---

{"reactant": "C=COC(/C=C/C(C)=O)C(=C)C", "reactions_kj_mol": [{"product": "CC(=O)/C=C/C=C(/C)CCC=O", "barrier": 130, "reaction_energy": -95, "error": 2, "type": "[3,3] sigmatropic shift"}, {"product": "C=C=O.CC(=O)/C=C/C=C(C)C", "barrier": 193, "reaction_energy": -10, "error": 2, "type": "loss of ketene"}]}